Easiest reactions found, calculated (gas phase, no zero-point energy; products apart; closed-shell steps only; machine-learned potential)

Start: COC(=O)C(F)CS(C)(=O)=O

| product | barrier (kcal/mol) | reaction energy (kcal/mol) |
|---|---|---|
| C=S1(=O)CC(F)C(O)(OC)O1 | 58.5 ± 0.8 | 53.3 ± 0.8 |
| COC1(O)OS(C)(=O)=CC1F | 59.7 ± 0.8 | 47.8 ± 0.8 |
| COC(=O)C(F)C=S(C)(=O)O | 61.8 ± 0.8 | 40.9 ± 0.8 |
| C=S(=O)(O)CC(F)C(=O)OC | 65.3 ± 0.8 | 47.1 ± 0.8 |


Start: C#CCC(F)CCO

| product | barrier (kcal/mol) | reaction energy (kcal/mol) |
|---|---|---|
| C#C/C=C/CCO.F | 55.0 ± 0.6 | 12.7 ± 0.6 |
| C#CC/C=C/CO.F | 62.5 ± 0.6 | 15.4 ± 0.6 |
| C=C=C.OC/C=C/F | 63.0 ± 0.6 | 27.2 ± 0.6 |
| C#CC/C=C\CO.F | 63.1 ± 0.6 | 17.4 ± 0.6 |
| C#CCC(F)C=C.O | 71.4 ± 0.6 | 13.0 ± 0.6 |
| FC1CC=COCC1 | 78.9 ± 0.6 | -24.4 ± 0.6 |
| C#CC(CF)CCO | 79.1 ± 0.6 | 3.1 ± 0.6 |
| C#CCC(C)F.C=O | 98.1 ± 0.6 | 17.4 ± 0.6 |


Start: C=C(C)C(F)CCC(=O)O

| product | barrier (kcal/mol) | reaction energy (kcal/mol) |
|---|---|---|
| C=C(C)/C=C/CC(=O)O.F | 60.1 ± 0.7 | 10.9 ± 0.7 |
| CC1=CCCC(O)(F)OC1 | 61.8 ± 0.7 | 7.2 ± 0.7 |
| C=CC(=O)O.CC(C)=CF | 73.6 ± 2.1 | 25.4 ± 0.7 |
| C=C(C)C(=C)F.C=C(O)O | 75.8 ± 0.7 | 46.5 ± 0.7 |
| CC1=C(F)CCC(O)(O)C1 | 76.7 ± 0.7 | 1.2 ± 0.7 |
| C[C@@H]1COC(=O)CC[C@H]1F | 78.4 ± 0.7 | 0.2 ± 0.7 |
| C=C(C)C(F)CC.O=C=O | 79.8 ± 0.7 | -4.4 ± 0.7 |
| C=C(C)C(F)CC=C=O.O | 82.1 ± 0.7 | 38.6 ± 0.7 |


Start: N#CC(F)COC(F)(F)F

| product | barrier (kcal/mol) | reaction energy (kcal/mol) |
|---|---|---|
| F.N#C/C=C/OC(F)(F)F | 69.0 ± 0.7 | 5.7 ± 0.7 |
| C=C(F)C#N.OC(F)(F)F | 71.9 ± 0.7 | 10.4 ± 0.7 |
| N#CC(F)CF.O=C(F)F | 78.2 ± 0.7 | 11.1 ± 0.7 |
| FC1(COC(F)(F)F)C=N1 | 88.2 ± 0.8 | 31.6 ± 0.7 |
| C=CF.N#COC(F)(F)F | 88.5 ± 0.7 | 36.6 ± 0.7 |
| N#CCC(F)OC(F)(F)F | 91.3 ± 0.7 | -11.3 ± 0.7 |